Calculated relative energies of isomers, kcal/mol (electronic energies, gas phase; best shapes found; from a machine-learned potential, ±0.6 kcal/mol)

isomer,energy
C=N[C]C(=C)Br,0
C/N=C1C=C\1Br,9
C=NC1=C(Br)C1,10
BrC12CN=C1C2,46

isomer,energy
C=C/C=C/[C@@H]1S[C@H]1C,0
C=C/C=C/C=C/SC,3
C=C[C@@H]1C=C[C@H]1SC,19
CSC/C=C\C1C=C1,43

isomer,energy
CC#CS/C(C#N)=C\CN,0
CC1[C]SC(C#N)=CCN1,20
CC(=C=S)N=C=C=CCN,28
C=C=C=[S+][C-](C#N)CCN,32
CC#CSC(=C=N)C1CN1,35

isomer,energy
C/C(CBr)=C(/Cl)C#N,0
C=C(C)C(Cl)(Br)C#N,11
C=C1CN[C]C1(Cl)Br,43

isomer,energy
CC/C(O)=C\S,0
CCC(O)C=S,2
O[C@@H]1CC[C@@H]1S,7

isomer,energy
CC[C@@H]1CO[C@@H](C)[C@@H]1Br,0
CC[C@H](Br)[C@@H](C=O)CC,0
C/C=C(\Br)C(CC)CO,11
C=C[C@H](Br)[C@H](CC)CO,14

isomer,energy
CC(=O)C(C)PN,0
C/C(=P\N)C(C)O,9
C/C(=P/N)C(C)O,11
C=C(PN)C(C)O,15
C=CC(C)(O)PN,16
C[C@@H]1O[C@@]1(C)PN,23

isomer,energy
CO[C@@H]1OC[C@H](C)[C@H]1N,0
CO[C@@H]1OC[C@@H](C)[C@H]1N,2
COCC(=N)C(C)CO,7
CO/C=C(\N)C(C)CO,10

isomer,energy
CC1=CC[C@](F)([C@@H](C)O)C1,0
C=C1O[C@H](C)[C@H](F)C[C@H]1C,7
C=C[C@]1(C)C[C@@H](F)[C@@H](C)O1,12
C=C=C(C)C[C@@H](F)[C@@H](C)O,33

isomer,energy
C/C=N/C/C(Cl)=C/F,0
C[C@@H]1N[C@@H]1/C(Cl)=C/F,10
C/C=[NH+]\[CH-]/C(Cl)=C/F,27